Loss of hydrogen cyanide, calculated (gas phase, no zero-point energy; products apart; machine-learned potential, ±3 kJ/mol)

(reaction energy, barrier; kJ/mol)
C=NN(Cl)C1=CCCC1>>C#N.ClN=C1CCCC1  -93  139
CCC(=O)NC=N>>C#N.CCC(=N)O  90  159
C=NO/C(C)=C/O>>C#N.CC(=O)CO  -173  78
CO/N=C(\F)C(C=N)C=O>>C#N.CO/N=C(F)/C=C/O  37  143
C=NC1(P)C=C1C(C)(C)C>>C#N.CC(C)(C)C1=C(P)C1  3  175
CC1=C=CC(C=N)(C=O)CS1>>C#N.CC1=C=C/C(=C\O)CS1  47  157